Loss of methanol: 6 computed examples (gas phase, no zero-point energy; products apart; closed-shell steps only; ±3 kJ/mol)

(barrier, reaction energy; kJ/mol)
COCN(C)C(C)O>>C/C=N/COC.CO  408  76
CO[C@H](N)[C@H](Cl)C(C)(C)Br>>CC(C)(Br)C(Cl)C=N.CO  241  70
CO/C(O)=C(\C)C(S)(Br)C#N>>CC(=C=O)C(S)(Br)C#N.CO  193  77
COC(F)C/C(Cl)=C/CCl>>CO.F/C=C\C(Cl)=C\CCl  321  117
COC(O)(CBr)ON>>CO.NOC(=O)CBr  169  22
COC1(N)CCCB(C)C1>>CB1CCCC(=N)C1.CO  222  59